[2+1] cycloaddition, calculated (gas phase, no zero-point energy; relative to separate molecules)

barrier, reaction energy in kJ/mol
C#CCCN=S.FC(=S)OCCl>>C#CCC/N=S1\SC1(F)OCCl  39 ± 9  -16 ± 9
C#CP(C)C.C=P>>CP(C)#CC1CP1  126 ± 2  41 ± 2
C/C=C(\N)CC.FCC#CN=S>>CC[C@@]1(N)[C@H](C)[C@@]1(C#[N+][S-])CF  -12 ± 9  -221 ± 9
C#CC(N)=C=S.C=C1CC1S>>C#CC(=[NH2+])[C@@]1([S-])C[C@@]12C[C@H]2S  36 ± 3  -96 ± 3
C#CC(N)=C=S.C=C1CC1S>>C#CC(=[NH2+])[C@@]1([S-])C[C@]12C[C@@H]2S  38 ± 3  -89 ± 3
C#CS.C=[N+]=[N-]>>C=NN1C=C1S  142 ± 2  54 ± 2
C#CC(N)=C=S.C=C1CC1S>>C#CC(=[NH2+])[C@@]1([S-])C[C@]12C[C@H]2S  30 ± 3  -93 ± 3
C=C/C=C\Cl.OC1=CN=C=C1>>OC1=C[C@@]2(C[C@H]2/C=C\Cl)N=C1  40 ± 9  -347 ± 9